Calculated reactions, lowest barriers found (gas phase, electronic energies; products apart)

reactant: C[C@H](Cl)[C@]1(P)CO1
product: CC(Cl)C(=P)CO
reaction energy: -0.49 ± 0.02 eV
barrier: 2.04 ± 0.02 eV

reactant: C[C@H](Cl)[C@]1(P)CO1
product: [CH2-]/[O+]=C(/P)C(C)Cl
reaction energy: 1.72 ± 0.02 eV
barrier: 2.38 ± 0.09 eV

reactant: C[C@H](Cl)[C@]1(P)CO1
product: C=CC1(P)CO1.Cl
reaction energy: 0.87 ± 0.02 eV
barrier: 2.47 ± 0.02 eV

reactant: C[C@H](Cl)[C@]1(P)CO1
product: C[C@H](Cl)[C@@H](P)C=O
reaction energy: -0.96 ± 0.02 eV
barrier: 2.50 ± 0.09 eV

reactant: C[C@H](Cl)[C@]1(P)CO1
product: C/C(Cl)=C(/P)CO
reaction energy: -0.49 ± 0.02 eV
barrier: 2.67 ± 0.02 eV

---

reactant: CCB1CCCCC1
product: C=CCCCBCC
reaction energy: 1.32 ± 0.02 eV
barrier: 1.51 ± 0.02 eV

reactant: CCB1CCCCC1
product: B1CCCCC1.C=C
reaction energy: 1.53 ± 0.02 eV
barrier: 1.55 ± 0.02 eV

reactant: CCB1CCCCC1
product: C1CB2CC2C1.CC
reaction energy: 2.51 ± 0.02 eV
barrier: 2.55 ± 0.02 eV

reactant: CCB1CCCCC1
product: CCCCCB1CC1
reaction energy: 1.65 ± 0.02 eV
barrier: 2.58 ± 0.02 eV

reactant: CCB1CCCCC1
product: CC/B=C/CCCC
reaction energy: 1.85 ± 0.02 eV
barrier: 2.66 ± 0.03 eV

reactant: CCB1CCCCC1
product: CCB=CCCCC
reaction energy: 1.85 ± 0.02 eV
barrier: 2.67 ± 0.02 eV

---

reactant: S=NS/N=C1\CN1
product: N=C1CN([S-])[S+]=N1
reaction energy: -1.33 ± 0.09 eV
barrier: 1.05 ± 0.09 eV

reactant: S=NS/N=C1\CN1
product: N#CNC[N+](=S)[S-]
reaction energy: -1.54 ± 0.09 eV
barrier: 1.50 ± 0.09 eV

reactant: S=NS/N=C1\CN1
product: CN=C=NSN=S
reaction energy: -0.97 ± 0.09 eV
barrier: 2.06 ± 0.09 eV

reactant: S=NS/N=C1\CN1
product: S=NSNC1=NC1
reaction energy: -0.17 ± 0.09 eV
barrier: 2.84 ± 0.09 eV